Calculated start, saddle point and product (electronic energies, gas phase; from a machine-learned potential, ±0.6 kcal/mol)

FC1(Cl)CCCSC1 → FC1(CCl)CCCS1

16
reactant, positions in Å
F 1.01 -0.51 1.83
C -0.23 -0.34 1.27
Cl -1.41 -0.36 2.62
C -0.29 1.01 0.60
C 0.66 1.11 -0.60
C 0.36 0.07 -1.66
S 0.60 -1.61 -1.03
C -0.54 -1.51 0.36
H -1.32 1.17 0.27
H -0.06 1.77 1.34
H 0.56 2.11 -1.03
H 1.69 1.00 -0.26
H 1.03 0.16 -2.51
H -0.67 0.17 -2.02
H -1.57 -1.42 0.01
H -0.45 -2.44 0.92

16
transition state, 52 kcal/mol above the reactant
F 0.94 -0.79 1.99
C 0.15 -0.47 1.00
Cl -2.19 -0.46 2.43
C 0.05 0.98 0.62
C 0.68 1.23 -0.75
C 0.34 0.06 -1.65
S 0.79 -1.44 -0.74
C -0.77 -1.45 0.52
H -1.02 1.21 0.63
H 0.52 1.56 1.41
H 0.32 2.17 -1.17
H 1.76 1.30 -0.65
H 0.92 0.06 -2.57
H -0.72 0.02 -1.91
H -1.63 -1.13 -0.03
H -0.78 -2.42 1.00

16
product, +2 kcal/mol relative to the reactant
F 1.11 -0.60 1.52
C 0.03 -0.59 0.65
Cl -1.62 -0.65 2.83
C -0.30 0.86 0.32
C 0.71 1.28 -0.73
C 0.68 0.21 -1.81
S 0.49 -1.38 -0.92
C -1.09 -1.38 1.29
H -1.31 0.91 -0.08
H -0.25 1.45 1.23
H 0.48 2.26 -1.15
H 1.71 1.32 -0.29
H 1.59 0.16 -2.40
H -0.17 0.34 -2.48
H -1.95 -1.41 0.63
H -0.76 -2.39 1.51

Changing bonds at start, saddle and product (Å; atoms numbered as listed): C2–Cl3 1.79, 2.74, 2.73; S7–C8 1.80, 2.00, 2.72; C2–S7 2.76, 2.09, 1.82; Cl3–C8 2.68, 2.58, 1.78


C=C=C=C[SiH]1CCCC1 → CC#CC=[Si]1CCCC1 ([1,5] hydrogen shift)

21
reactant, positions in Å
C 2.91 3.78 1.60
C 2.41 2.62 1.22
C 1.94 1.50 0.85
C 1.39 0.37 0.45
Si -0.42 0.23 0.01
C -0.70 -0.49 -1.71
C -1.09 -1.95 -1.42
C -1.98 -1.97 -0.17
C -1.28 -1.17 0.94
H 3.96 3.88 1.86
H 2.29 4.66 1.67
H 2.03 -0.51 0.39
H -1.02 1.56 0.21
H -1.53 0.03 -2.19
H 0.16 -0.41 -2.37
H -1.58 -2.42 -2.27
H -0.19 -2.54 -1.21
H -2.22 -2.98 0.14
H -2.93 -1.48 -0.42
H -1.96 -0.84 1.72
H -0.52 -1.79 1.42

21
transition state, 54 kcal/mol above the reactant
C 1.24 2.71 0.47
C 2.40 1.93 0.59
C 2.52 0.76 1.03
C 1.85 -0.36 1.42
Si 0.25 -0.09 0.62
C 0.10 -0.12 -1.25
C -0.85 -1.31 -1.48
C -1.94 -1.27 -0.40
C -1.26 -1.15 0.99
H 1.13 3.61 1.07
H 0.81 2.79 -0.52
H 2.00 -0.78 2.41
H 0.29 1.67 0.92
H -0.37 0.80 -1.61
H 1.06 -0.22 -1.76
H -1.28 -1.29 -2.48
H -0.28 -2.24 -1.38
H -2.58 -2.15 -0.45
H -2.57 -0.40 -0.57
H -1.93 -0.74 1.74
H -0.93 -2.13 1.34

21
product, +6 kcal/mol relative to the reactant
C 2.39 3.98 0.36
C 1.80 2.73 0.81
C 1.30 1.69 1.19
C 0.72 0.47 1.62
Si -0.18 -0.57 0.59
C -0.62 -0.43 -1.22
C -1.16 -1.84 -1.53
C -1.91 -2.36 -0.30
C -1.02 -2.20 0.95
H 3.29 4.21 0.93
H 2.67 3.93 -0.69
H 0.85 0.19 2.65
H 1.70 4.81 0.48
H -1.40 0.32 -1.36
H 0.22 -0.14 -1.86
H -1.79 -1.84 -2.41
H -0.31 -2.50 -1.73
H -2.22 -3.40 -0.44
H -2.82 -1.77 -0.17
H -1.58 -2.23 1.88
H -0.28 -3.01 0.99

Bond lengths, start to saddle to product (Å; atoms in order): Si5–H13 1.48, 1.78, 5.70; C1–H13 4.73, 1.48, 1.09


CN(O)C(=N)CS → CN(O)C(=[NH2+])C[S-] ([1,4] hydrogen shift)

15
reactant, positions in Å
C -0.26 -2.08 -0.28
N 0.53 -0.87 -0.23
O 0.92 -0.43 -1.50
C 0.18 0.13 0.66
N -0.55 -0.17 1.67
C 0.72 1.49 0.36
S -0.33 2.36 -0.84
H -0.39 -2.44 0.73
H 0.28 -2.81 -0.88
H -1.25 -1.89 -0.72
H 0.15 0.03 -1.88
H -0.63 0.63 2.29
H 1.70 1.44 -0.10
H 0.79 2.07 1.28
H -1.45 2.31 -0.11

15
transition state, 35 kcal/mol above the reactant
C -0.42 -1.97 -0.35
N 0.41 -0.79 -0.27
O 1.07 -0.49 -1.45
C 0.24 0.19 0.59
N -0.84 0.17 1.40
C 0.88 1.51 0.32
S -0.57 2.18 -0.63
H -0.78 -2.19 0.65
H 0.19 -2.78 -0.74
H -1.26 -1.78 -1.01
H 0.57 0.29 -1.79
H -0.66 0.76 2.21
H 1.78 1.47 -0.27
H 1.03 2.06 1.25
H -1.26 1.14 0.56

15
product, +4 kcal/mol relative to the reactant
C -0.66 -1.74 -0.46
N 0.39 -0.76 -0.30
O 1.07 -0.51 -1.48
C 0.25 0.30 0.51
N -0.61 0.22 1.54
C 1.07 1.49 0.32
S -0.01 2.17 -1.00
H -0.91 -2.17 0.51
H -0.28 -2.52 -1.11
H -1.54 -1.28 -0.91
H 0.69 0.39 -1.76
H -0.75 1.09 2.02
H 2.07 1.27 -0.04
H 1.10 2.11 1.21
H -1.46 -0.30 1.41

Bond lengths, start to saddle to product (Å; atoms in order): S7–H15 1.34, 1.73, 3.74; N5–H15 3.18, 1.35, 1.01